Lowest calculated barriers found (gas phase, electronic energies; reactants and products apart)

**CCCOC(=S)CC**

| product | barrier (kJ/mol) | reaction energy (kJ/mol) | kind |
|---|---|---|---|
| C=CC.CCC(=O)S | 199 ± 2 | 57 ± 2 | loss of propene |
| CCCSC(=O)CC | 206 ± 2 | -51 ± 2 | [1,3] shift of a group |
| C/C=C(/S)OCCC | 257 ± 2 | 71 ± 2 | [1,3] hydrogen shift |
| C/C=C(\S)OCCC | 274 ± 2 | 68 ± 2 | [1,3] hydrogen shift |
| CCC=O.CCC=S | 302 ± 2 | 95 ± 2 |  |
| CC=C=S.CCCO | 325 ± 2 | 151 ± 2 |  |
| CCC(=S)CCCO | 401 ± 2 | 33 ± 2 |  |
| C=O.CCC(=S)CC | 406 ± 2 | 113 ± 2 | loss of formaldehyde |
| CC.S=C1CCCO1 | 408 ± 2 | 37 ± 2 | loss of ethane |

* * *

**N[C@]1(O)NCS[C@H]1O**

| product | barrier (kJ/mol) | reaction energy (kJ/mol) | kind |
|---|---|---|---|
| NCSC(O)C(N)=O | 155 ± 2 | -28 ± 2 |  |
| N.O=C1NCSC1O | 162 ± 2 | 12 ± 2 | loss of ammonia |
| C=[NH+][C@](N)(O)[C@H](O)[S-] | 186 ± 2 | 137 ± 2 | ring opening |
| NC(O)(C=O)NCS | 210 ± 2 | 61 ± 2 |  |
| N=C(O)C(O)SCN | 229 ± 2 | 42 ± 2 |  |
| N.OC1=NCSC1O | 235 ± 2 | 43 ± 2 | loss of ammonia |
| NC(=O)NCSCO | 285 ± 2 | -31 ± 2 |  |

* * *

**BC.OCOC(F)(F)F**

| product | barrier (kJ/mol) | reaction energy (kJ/mol) | kind |
|---|---|---|---|
| BC(O)OC(F)(F)F.C | 148 ± 3 | 14 ± 3 |  |
| CBOCO.FC(F)F | 267 ± 3 | -174 ± 3 |  |

* * *

**C=C=C1CNO1.OC/N=C(\F)Br**

| product | barrier (kJ/mol) | reaction energy (kJ/mol) | kind |
|---|---|---|---|
| C=C(/C(F)=N/CO)C1(Br)CNO1 | 93 ± 4 | -211 ± 4 |  |

* * *

**OCOC(=S)CCc1ccccc1**

| product | barrier (kJ/mol) | reaction energy (kJ/mol) | kind |
|---|---|---|---|
| C=O.O=C(S)CCc1ccccc1 | 101 ± 4 | 61 ± 4 | loss of formaldehyde |

* * *

**N=C=C=C/C=N\[SiH3]**

| product | barrier (kJ/mol) | reaction energy (kJ/mol) | kind |
|---|---|---|---|
| N=C=C/C=C\N=[SiH2] | 106 ± 2 | -4 ± 2 | [1,5] hydrogen shift |
| N#CC1=CC=N[SiH2]1.[H][H] | 111 ± 2 | -120 ± 2 | loss of hydrogen |
| N=CC1=CC=N[SiH2]1 | 177 ± 2 | -195 ± 2 |  |
| C1#CN[SiH2]N=CC1 | 237 ± 2 | -101 ± 2 |  |
| N#C/C=C/C=N\[SiH3] | 293 ± 2 | -160 ± 2 |  |

* * *

**CN/C=C(/C)C(C)Cl**

| product | barrier (kJ/mol) | reaction energy (kJ/mol) | kind |
|---|---|---|---|
| C/C=C(\C)C=N.CCl | 205 ± 2 | 56 ± 2 | loss of chloromethane |
| C.C/N=C/C(C)=C\Cl | 325 ± 2 | 63 ± 2 | loss of methane |

* * *

**C#CC#COC(C)C=S**

| product | barrier (kJ/mol) | reaction energy (kJ/mol) | kind |
|---|---|---|---|
| C#CC=C=O.C=CC=S | 115 ± 3 | -61 ± 3 |  |
| C#CC=C=O.CC=C=S | 169 ± 3 | -48 ± 3 |  |
| C#C/C=C1/OC(C)=CS1 | 248 ± 3 | -209 ± 3 |  |
| C[C@H]1[O+]=C=C=C=C[C@H]1[S-] | 248 ± 3 | 242 ± 9 | ring closure (ring of 7) |